Easiest reactions found, calculated (gas phase, no zero-point energy; products apart)

{
  "reactant": "COC(C(=O)O)C(=O)O",
  "reactions_kj_mol": [
    {
      "product": "COC=C(O)O.O=C=O",
      "barrier": 133,
      "reaction_energy": 58,
      "error": 2,
      "type": "loss of carbon dioxide"
    },
    {
      "product": "COC1C(=O)OC1(O)O",
      "barrier": 187,
      "reaction_energy": 79,
      "error": 2
    },
    {
      "product": "C=O.O=C(O)C=C(O)O",
      "barrier": 272,
      "reaction_energy": 40,
      "error": 2,
      "type": "loss of formaldehyde"
    },
    {
      "product": "COCC(=O)O.O=C=O",
      "barrier": 277,
      "reaction_energy": -44,
      "error": 2,
      "type": "loss of carbon dioxide"
    },
    {
      "product": "COC(C(=O)O)=C(O)O",
      "barrier": 279,
      "reaction_energy": 31,
      "error": 2,
      "type": "[1,3] hydrogen shift"
    },
    {
      "product": "COC(=O)C(O)C(=O)O",
      "barrier": 285,
      "reaction_energy": -20,
      "error": 2
    }
  ]
}


{
  "reactant": "CN(C)C(C(=O)O)C(=O)O",
  "reactions_kj_mol": [
    {
      "product": "CN(C)C=C(O)O.O=C=O",
      "barrier": 136,
      "reaction_energy": 46,
      "error": 3,
      "type": "loss of carbon dioxide"
    },
    {
      "product": "CN(C)C1C(=O)OC1(O)O",
      "barrier": 185,
      "reaction_energy": 72,
      "error": 3
    },
    {
      "product": "CN(C)C1C(=O)OC1=O.O",
      "barrier": 230,
      "reaction_energy": 112,
      "error": 3,
      "type": "loss of water"
    },
    {
      "product": "CN(C)C(C(=O)O)=C(O)O",
      "barrier": 296,
      "reaction_energy": 18,
      "error": 3,
      "type": "[1,3] hydrogen shift"
    },
    {
      "product": "CN1CC(O)(O)C1C(=O)O",
      "barrier": 377,
      "reaction_energy": 77,
      "error": 3
    }
  ]
}


{
  "reactant": "O=C(O)C(F)C(=O)O",
  "reactions_kj_mol": [
    {
      "product": "O=C=O.OC(O)=CF",
      "barrier": 133,
      "reaction_energy": 62,
      "error": 2,
      "type": "loss of carbon dioxide"
    },
    {
      "product": "O=C(O)C(F)=C(O)O",
      "barrier": 282,
      "reaction_energy": 54,
      "error": 2,
      "type": "[1,3] hydrogen shift"
    },
    {
      "product": "O=C(O)[C@@H]1O[C@@]1(O)F",
      "barrier": 361,
      "reaction_energy": 98,
      "error": 2
    }
  ]
}


{
  "reactant": "O=C(O)C(OC(F)(F)F)C(=O)O",
  "reactions_kj_mol": [
    {
      "product": "O=C=O.OC(O)=COC(F)(F)F",
      "barrier": 126,
      "reaction_energy": 60,
      "error": 4,
      "type": "loss of carbon dioxide"
    },
    {
      "product": "O=C1OC(O)(O)C1OC(F)(F)F",
      "barrier": 193,
      "reaction_energy": 85,
      "error": 4
    },
    {
      "product": "O.O=C=COC(F)(F)F.O=C=O",
      "barrier": 206,
      "reaction_energy": 151,
      "error": 4
    },
    {
      "product": "O=C(O)C(OC(F)(F)F)=C(O)O",
      "barrier": 263,
      "reaction_energy": 24,
      "error": 4,
      "type": "[1,3] hydrogen shift"
    },
    {
      "product": "O=C(O)O/C(O)=C/OC(F)(F)F",
      "barrier": 278,
      "reaction_energy": 87,
      "error": 4,
      "type": "[1,3] shift of a group"
    }
  ]
}


{
  "reactant": "O=C(O)C(C(=O)O)C1CO1",
  "reactions_kj_mol": [
    {
      "product": "O=C=O.OC(O)=CC1CO1",
      "barrier": 137,
      "reaction_energy": 43,
      "error": 2,
      "type": "loss of carbon dioxide"
    },
    {
      "product": "O=C(O)C(=CCO)C(=O)O",
      "barrier": 209,
      "reaction_energy": -47,
      "error": 2
    },
    {
      "product": "CC(=O)C(C(=O)O)C(=O)O",
      "barrier": 254,
      "reaction_energy": -113,
      "error": 9
    },
    {
      "product": "O=CCC(C(=O)O)C(=O)O",
      "barrier": 260,
      "reaction_energy": -103,
      "error": 9
    },
    {
      "product": "O=C(O)C(=C(O)O)C1CO1",
      "barrier": 268,
      "reaction_energy": 3,
      "error": 2,
      "type": "[1,3] hydrogen shift"
    },
    {
      "product": "O=C(O)CC1CO1.O=C=O",
      "barrier": 304,
      "reaction_energy": -38,
      "error": 2,
      "type": "loss of carbon dioxide"
    }
  ]
}


{
  "reactant": "N#CCC(C(=O)O)C(=O)O",
  "reactions_kj_mol": [
    {
      "product": "N#CCC=C(O)O.O=C=O",
      "barrier": 127,
      "reaction_energy": 66,
      "error": 3,
      "type": "loss of carbon dioxide"
    },
    {
      "product": "N=C1CC(C(=O)O)C(=O)O1",
      "barrier": 257,
      "reaction_energy": 5,
      "error": 3
    },
    {
      "product": "N#CCC(C(=O)O)=C(O)O",
      "barrier": 275,
      "reaction_energy": 24,
      "error": 3,
      "type": "[1,3] hydrogen shift"
    }
  ]
}